Computed reactions, easiest found (gas phase, no zero-point energy; reactants and products apart; closed-shell steps only; machine-learned potential)

**C=CC(Cl)N=C.C=CC([SiH3])=S**
  C=CC([SiH3])SC/C=C(\Cl)N=C   activation energy 89 ± 3 kJ/mol, energy change -90 ± 3 kJ/mol  (addition)
  C=N/C(Cl)=C/CC(C)C([SiH3])=S   activation energy 114 ± 3 kJ/mol, energy change -115 ± 3 kJ/mol  (addition)
  C=CC(=[SiH2])S[C@H](C)[C@@H](Cl)N=C   activation energy 117 ± 3 kJ/mol, energy change -27 ± 3 kJ/mol  (addition)

---

**CC=C=C1[S+]=C(C)[C@]2(C)[BH2-][C@H]12**
  BC1(C=C=CC)SC(C)=C1C   activation energy 342 ± 3 kJ/mol, energy change 77 ± 3 kJ/mol

---

**C=C(C)C(Br)(CC)OC**
  Br.C=C(C)/C(=C\C)OC   activation energy 121 ± 3 kJ/mol, energy change 86 ± 3 kJ/mol  (loss of hydrogen bromide)
  C=O.CCC(Br)=C(C)C   activation energy 224 ± 3 kJ/mol, energy change 55 ± 3 kJ/mol  (loss of formaldehyde)
  C=C(C)C(C)(CBr)OC   activation energy 253 ± 3 kJ/mol, energy change 19 ± 3 kJ/mol
  C=C(C)/C(Br)=C\C.CO   activation energy 317 ± 3 kJ/mol, energy change 85 ± 3 kJ/mol  (loss of methanol)

---

**CC/C=C\C(=O)OCP(C)C**
  C/C=C\C=C(/O)OCP(C)C   activation energy 187 ± 3 kJ/mol, energy change 92 ± 3 kJ/mol  ([1,5] hydrogen shift)
  C/C=C/C=C=O.CP(C)CO   activation energy 273 ± 3 kJ/mol, energy change 159 ± 3 kJ/mol
  CP(C)CO/C(O)=C/C1CC1   activation energy 314 ± 3 kJ/mol, energy change 140 ± 3 kJ/mol
  CCC=C=C(O)OCP(C)C   activation energy 331 ± 3 kJ/mol, energy change 175 ± 3 kJ/mol  ([1,3] hydrogen shift)

---

**CN1NC=C1N=O.N#CC1C[SiH2]1**
  CN1NC/C1=N/O[Si@H]1C[C@@H]1C#N   activation energy 95 ± 4 kJ/mol, energy change -289 ± 4 kJ/mol  (addition)
  CN1N=C[C@]1(N=O)C(=N)[C@H]1C[SiH2]1   activation energy 118 ± 4 kJ/mol, energy change -45 ± 4 kJ/mol  (addition)

---

**COC(=O)/C=C/C1CCC1**
  C#CC1CCC1.CO[C]O   activation energy 435 ± 2 kJ/mol, energy change 361 ± 2 kJ/mol

---

**BNC(C)(O)S.Clc1ncno1**
  C[C@](O)(S)NBN1C=N[C@@H](Cl)O1   activation energy 184 ± 4 kJ/mol, energy change -124 ± 4 kJ/mol  (addition)

---

**C[C@]1(Br)CC[C@H]1O**
  Br.CC1(C=O)CC1   activation energy 179 ± 2 kJ/mol, energy change 59 ± 2 kJ/mol  (loss of hydrogen bromide)
  Br.CC1=CCC1O   activation energy 201 ± 2 kJ/mol, energy change 113 ± 2 kJ/mol  (loss of hydrogen bromide)
  Br.C=C1CCC1O   activation energy 216 ± 2 kJ/mol, energy change 112 ± 2 kJ/mol  (loss of hydrogen bromide)
  C/C(Br)=C/O.C=C   activation energy 275 ± 9 kJ/mol, energy change 98 ± 2 kJ/mol  (retro-[2+2] cycloaddition)
  CC1(Br)C=CC1.O   activation energy 318 ± 2 kJ/mol, energy change 85 ± 2 kJ/mol  (loss of water)
  CC(Br)CCC=O   activation energy 332 ± 2 kJ/mol, energy change -45 ± 2 kJ/mol
  CCC(C)(Br)C=O   activation energy 338 ± 2 kJ/mol, energy change -43 ± 2 kJ/mol